Lowest calculated barriers found (electronic energies, gas phase; products apart; closed-shell steps only)

Reactions of [C-]#[N+]C(=O)/C=C\O
1. O=C=CC=O.[C-]#[NH+]; barrier 128 ± 2 kJ/mol; ΔE = 97 ± 2 kJ/mol
2. C#N.O=C=CC=O; barrier 143 ± 2 kJ/mol; ΔE = 33 ± 2 kJ/mol  (loss of hydrogen cyanide)
3. [C-]#[N+]C(=O)CC=O; barrier 281 ± 2 kJ/mol; ΔE = 27 ± 2 kJ/mol  ([1,3] hydrogen shift)

* * *

Reactions of CC1CNC(N=O)=N1
1. CC1CN=C([NH+]=O)[N-]1; barrier 256 ± 9 kJ/mol; ΔE = 140 ± 9 kJ/mol  ([1,3] hydrogen shift)
2. CC1=[NH+]/C(=N/[O-])NC1; barrier 261 ± 3 kJ/mol; ΔE = 72 ± 2 kJ/mol  ([1,2] hydrogen shift)
3. CC1=N/C(=N/O)NC1; barrier 308 ± 2 kJ/mol; ΔE = -101 ± 2 kJ/mol  ([1,5] hydrogen shift)
4. CC(C)=NC(=N)N=O; barrier 325 ± 2 kJ/mol; ΔE = 35 ± 2 kJ/mol
5. C.O=NC1=NCC=N1; barrier 356 ± 9 kJ/mol; ΔE = 85 ± 9 kJ/mol  (loss of methane)

* * *

Reactions of CC(O)OCN(C)O
1. CC=O.CN(O)CO; barrier 199 ± 2 kJ/mol; ΔE = 50 ± 2 kJ/mol  (loss of acetaldehyde)
2. C/N=C/OC(C)O.O; barrier 260 ± 2 kJ/mol; ΔE = -151 ± 2 kJ/mol  (loss of water)
3. CC=O.CN(O)C=O.[H][H]; barrier 264 ± 2 kJ/mol; ΔE = 102 ± 2 kJ/mol
4. C=NCOC(C)O.O; barrier 274 ± 2 kJ/mol; ΔE = -92 ± 2 kJ/mol  (loss of water)
5. C=COCN(C)O.O; barrier 286 ± 2 kJ/mol; ΔE = 80 ± 2 kJ/mol  (loss of water)
6. C.CN(O)COC=O; barrier 354 ± 2 kJ/mol; ΔE = -4 ± 2 kJ/mol  (loss of methane)
7. CN=O.COC(C)O; barrier 414 ± 2 kJ/mol; ΔE = 105 ± 2 kJ/mol
8. C.CC(O)OCN=O; barrier 461 ± 2 kJ/mol; ΔE = 80 ± 2 kJ/mol  (loss of methane)